Calculated start, saddle point and product (gas phase, electronic energies; ±0.03 eV)

COC(F)(OC)OCCl → COC1(OC)OC1Cl.F (loss of hydrogen fluoride)

Start (Å)
C 1.85 -0.48 -1.29
O 0.98 0.54 -0.78
C -0.05 0.08 -0.03
F 0.44 -0.62 1.06
O -0.82 1.11 0.42
C -0.12 2.09 1.19
O -0.83 -0.77 -0.78
C -1.83 -1.45 -0.08
Cl -1.35 -3.12 0.32
H 2.63 0.05 -1.82
H 2.28 -1.05 -0.47
H 1.31 -1.14 -1.96
H -0.87 2.81 1.48
H 0.65 2.57 0.59
H 0.32 1.63 2.07
H -2.70 -1.52 -0.73
H -2.08 -0.95 0.86

Saddle point (Å), 2.52 eV above the start
C 1.56 -0.95 -0.88
O 0.88 0.30 -0.60
C -0.41 0.31 -0.63
F 0.12 -0.38 2.12
O -0.99 1.39 -0.22
C -0.19 2.33 0.53
O -1.14 -0.60 -1.19
C -1.32 -1.39 0.15
Cl -0.94 -3.07 -0.23
H 2.57 -0.66 -1.13
H 1.53 -1.54 0.03
H 1.07 -1.47 -1.70
H -0.90 3.09 0.84
H 0.58 2.75 -0.10
H 0.24 1.81 1.38
H -2.40 -1.33 0.27
H -0.44 -0.81 1.41

Product (Å), 1.32 eV from the start
C 1.51 -0.80 -1.51
O 0.87 0.21 -0.72
C -0.48 0.19 -0.57
F 0.22 -0.78 2.92
O -0.97 1.44 -0.38
C -0.41 2.09 0.77
O -1.26 -0.58 -1.45
C -1.27 -0.94 -0.07
Cl -0.55 -2.48 0.35
H 2.34 -0.31 -2.00
H 1.87 -1.60 -0.88
H 0.82 -1.19 -2.26
H -0.96 3.01 0.89
H 0.65 2.30 0.61
H -0.53 1.46 1.65
H -2.22 -0.80 0.44
H 0.16 -1.43 2.26

Changing bonds at start, saddle and product (Å; atoms numbered as listed): C3–F4 1.39, 2.89, 3.69; C8–H17 1.08, 1.64, 2.79; C3–C8 2.35, 2.07, 1.47; F4–H17 2.55, 1.00, 0.92


C=CC(OC(C)=O)C(F)(F)F → CC(=O)OC/C=C/C(F)(F)F ([3,3] sigmatropic shift)

Start (Å)
C 0.05 2.64 0.21
C 0.07 1.58 -0.60
C -0.67 0.33 -0.28
O 0.22 -0.78 -0.19
C 0.70 -1.03 1.06
O 0.39 -0.39 2.02
C 1.62 -2.22 1.04
C -1.65 -0.05 -1.38
F -1.05 -0.20 -2.56
F -2.58 0.90 -1.51
F -2.29 -1.19 -1.09
H 0.60 3.54 -0.03
H -0.50 2.62 1.14
H 0.63 1.59 -1.52
H -1.23 0.43 0.64
H 2.15 -2.27 1.98
H 1.02 -3.12 0.90
H 2.31 -2.14 0.21

Saddle point (Å), 2.04 eV above the start
C 0.20 1.90 0.83
C -0.27 1.51 -0.43
C -1.23 0.52 -0.34
O -0.35 -0.99 0.36
C 0.77 -0.72 0.91
O 1.05 0.35 1.51
C 1.85 -1.76 0.79
C -1.76 -0.15 -1.59
F -0.79 -0.43 -2.46
F -2.62 0.69 -2.19
F -2.42 -1.27 -1.32
H 1.07 2.52 0.93
H -0.50 1.94 1.65
H 0.37 1.57 -1.29
H -1.95 0.54 0.46
H 2.48 -1.74 1.67
H 1.42 -2.74 0.64
H 2.47 -1.51 -0.08

Product (Å), -0.03 eV from the start
C 0.36 1.25 0.74
C -0.20 1.09 -0.64
C -1.46 0.75 -0.86
O -0.25 -1.18 1.56
C 0.91 -0.94 1.37
O 1.38 0.26 0.98
C 2.04 -1.92 1.55
C -2.03 0.58 -2.23
F -1.14 0.83 -3.20
F -3.07 1.41 -2.42
F -2.48 -0.66 -2.41
H 0.87 2.21 0.84
H -0.42 1.17 1.49
H 0.48 1.26 -1.47
H -2.15 0.55 -0.05
H 2.66 -1.60 2.39
H 1.63 -2.90 1.75
H 2.66 -1.93 0.66

Changing bonds at start, saddle and product (Å; atoms numbered as listed): C3–O4 1.43, 1.88, 3.32; C1–O6 3.54, 1.89, 1.44